Calculated barriers (electronic energies, gas phase; closed-shell steps only; ±0.7 kcal/mol)

Reactions of CCC(=N)OCCC(C)=O

| product | barrier (kcal/mol) |
|---|---|
| CC(=O)CCO.CCC#N | 62.6 |
| CCC(=N)OC/C=C(\C)O | 66.9 |
| C=C(O)CCOC(=N)CC | 69.3 |
| CC(=O)CCO.CC=C=N | 88.0 |
| C.CCC(=N)OCC=C=O | 96.4 |
| C=C.CCC(C)=O.N=C=O | 100.4 |
| CC/C=N\OCCC(C)=O | 126.0 |